Lowest calculated barriers found (gas phase, electronic energies; products apart; ±0.6 kcal/mol)

NC(=O)C1CSCS1
1. N=C(O)C1CSCS1; activation energy 48 kcal/mol; ΔE = 13 kcal/mol  ([1,3] hydrogen shift)
2. N/C(O)=C/CSC=S; activation energy 57 kcal/mol; ΔE = 33 kcal/mol
3. N/C(O)=C1/CSCS1; activation energy 68 kcal/mol; ΔE = 23 kcal/mol  ([1,3] hydrogen shift)
4. C=C(SCS)C(N)=O; activation energy 70 kcal/mol; ΔE = 20 kcal/mol
5. N.O=C=C1CSCS1; activation energy 74 kcal/mol; ΔE = 45 kcal/mol  (loss of ammonia)
6. NC(=O)/C=C\SCS; activation energy 79 kcal/mol; ΔE = 18 kcal/mol
7. C1CSCS1.N=C=O; activation energy 86 kcal/mol; ΔE = 18 kcal/mol  (loss of isocyanic acid)